Computed reactions and their energies (gas phase, no zero-point energy; products apart; closed-shell steps only; ±0.5 kcal/mol)

Start: C=C(N)CP(C)ON(C)CC

| product | reaction energy (kcal/mol) | kind |
|---|---|---|
| CCN(C)OP(C)CC(C)=N | -4.1 | [1,3] hydrogen shift |
| C=C([NH3+])[CH-]P(C)ON(C)CC | 39.9 | [1,3] hydrogen shift |
| C=C(N)CP(C)OCN(C)C | -25.8 |  |
| CCN(C)OPC.N=C1CC1 | 50.9 |  |

Start: CC1(CC=O)CN1

| product | reaction energy (kcal/mol) | kind |
|---|---|---|
| [CH2-]/[NH+]=C(/C)CC=O | 22.8 | ring opening |
| C=CO.CC1=NC1 | 36.0 |  |
| C/C(=C/C=O)CN | -11.4 |  |
| C=C(CN)CC=O | -8.2 |  |
| C=C1CN1.C=CO | 44.1 |  |
| C[C@@]12C[C@H](O)N1C2 | 12.1 |  |
| C=CO.CC1=CN1 | 70.2 |  |
| C.O=CCC1=NC1 | 28.1 | loss of methane |